Calculated reactions, lowest barriers found (gas phase, electronic energies; products apart)

reaction, barrier, reaction energy (kJ/mol)
C=C(C)C(=O)C1=CN1 -> CC(C)=C([O-])C1=[N+]=C1 | 196 ± 2 | 70 ± 9
C=C(C)C(=O)C1=CN1 -> C[C@@H]1C[C@]2(C=N2)C1=O | 232 ± 2 | -120 ± 2
CC(=O)/N=C(/F)NS -> C/C(=N/C(=N)F)OS | 216 ± 2 | 83 ± 2
CC[C@@H](C)N1C[C@@H](C)O1 -> C=NC(C)CC.CC=O | 157 ± 9 | -110 ± 3